Easiest reactions found, calculated (gas phase, no zero-point energy; relative to separate molecules; closed-shell steps only)

B.c1ccc(-c2ccco2)cc1
→ BC1(c2ccccc2)CC=CO1: barrier 4.6 ± 0.8 kcal/mol   reaction energy -10.4 ± 0.8 kcal/mol  (addition)
→ [BH2-]1[C@@H]2C(C3=[O+]C=CC3)=CC=C[C@H]12: barrier 31.6 ± 0.9 kcal/mol   reaction energy 11.6 ± 0.8 kcal/mol
→ BC1C=CCC=C1c1ccco1: barrier 36.8 ± 0.9 kcal/mol   reaction energy -1.0 ± 0.8 kcal/mol  (addition)
→ B[C@H]1C=C[C@H](c2ccco2)C=C1: barrier 37.1 ± 0.9 kcal/mol   reaction energy 5.2 ± 0.8 kcal/mol  (addition)
→ BC1C=CCC(c2ccco2)=C1: barrier 37.9 ± 0.9 kcal/mol   reaction energy -1.9 ± 0.8 kcal/mol  (addition)
→ [BH2-]1C2(C=CCC=C2)C12C=CC=[O+]2: barrier 39.5 ± 0.9 kcal/mol   reaction energy 3.9 ± 0.8 kcal/mol

B.CP(C)c1ccccc1
→ B[C@@H]1C=CC=C[C@H]1P(C)C: barrier 11.6 ± 0.7 kcal/mol   reaction energy -0.1 ± 0.7 kcal/mol  (addition)
→ BC1(P(C)C)C=CC=CC1: barrier 11.8 ± 0.7 kcal/mol   reaction energy 0.1 ± 0.7 kcal/mol  (addition)
→ BC1C=CC(P(C)C)=CC1: barrier 13.0 ± 0.7 kcal/mol   reaction energy -1.3 ± 0.7 kcal/mol  (addition)
→ BC1C=CCC(P(C)C)=C1: barrier 35.6 ± 0.7 kcal/mol   reaction energy 1.0 ± 0.7 kcal/mol  (addition)
→ BC1C=CCC=C1P(C)C: barrier 35.8 ± 0.7 kcal/mol   reaction energy -1.6 ± 0.7 kcal/mol  (addition)

C#Cc1ccccc1.FB(F)F
→ F/C=C(/B(F)F)c1ccccc1: barrier 74.3 ± 0.9 kcal/mol   reaction energy 3.5 ± 0.8 kcal/mol

C1=CCC=C1.C=C(C)c1ccccc1
→ C[C@@]1(c2ccccc2)C[C@@H]2C=C[C@H]1C2: barrier 18.6 ± 0.6 kcal/mol   reaction energy -23.5 ± 0.6 kcal/mol  ([4+2] cycloaddition)
→ C=C(CC1C=CCC1)c1ccccc1: barrier 36.2 ± 0.6 kcal/mol   reaction energy -18.8 ± 0.6 kcal/mol  (addition)
→ C=C(C)c1cccc(C2C=CCC2)c1: barrier 48.0 ± 0.6 kcal/mol   reaction energy -20.9 ± 0.6 kcal/mol  (addition)

C#Cc1ccccc1.C1=CCC=C1
→ C1=C[C@@H]2C[C@H]1C=C2c1ccccc1: barrier 21.2 ± 0.5 kcal/mol   reaction energy -33.5 ± 0.5 kcal/mol  ([4+2] cycloaddition)
→ C#C[C@]12C=C[C@H](C=C1)[C@@H]1C=CC[C@@H]12: barrier 34.8 ± 0.5 kcal/mol   reaction energy 6.2 ± 0.5 kcal/mol  ([4+2] cycloaddition)
→ C1=CC(/C=C/c2ccccc2)C=C1: barrier 36.2 ± 0.6 kcal/mol   reaction energy -36.6 ± 0.5 kcal/mol  (addition)
→ C#Cc1cccc(C2C=CCC2)c1: barrier 47.7 ± 0.6 kcal/mol   reaction energy -20.9 ± 0.5 kcal/mol  (addition)

C1=CCC=C1.Cc1ccccc1
→ C[C@@]12C=CC=C[C@@H]1[C@H]1C=C[C@@H]2C1: barrier 33.7 ± 0.5 kcal/mol   reaction energy 5.9 ± 0.5 kcal/mol  ([4+2] cycloaddition)
→ CC1=CC=C[C@@H]2[C@H]1[C@@H]1C=C[C@H]2C1: barrier 33.7 ± 0.6 kcal/mol   reaction energy 4.4 ± 0.5 kcal/mol  ([4+2] cycloaddition)
→ CC1=C[C@@H]2[C@H](C=C1)[C@@H]1C=C[C@H]2C1: barrier 34.8 ± 0.6 kcal/mol   reaction energy 5.2 ± 0.5 kcal/mol  ([4+2] cycloaddition)
→ C[C@@]12C=CC=C[C@@H]1[C@@H]1C=C[C@H]2C1: barrier 37.4 ± 0.6 kcal/mol   reaction energy 6.6 ± 0.5 kcal/mol  ([4+2] cycloaddition)
→ CC1=CC=CC(C2C=CC=C2)C1: barrier 44.9 ± 0.5 kcal/mol   reaction energy 9.2 ± 0.5 kcal/mol  (addition)

C1=CCC=C1.c1ccc(-c2ccncc2)cc1
→ C1=C[C@@H]2[C@H](C=C1c1ccncc1)[C@H]1C=C[C@@H]2C1: barrier 32.6 ± 1.2 kcal/mol   reaction energy 5.2 ± 1.2 kcal/mol  ([4+2] cycloaddition)
→ C1=CC(c2cccc(-c3ccncc3)c2)CC1: barrier 48.1 ± 1.2 kcal/mol   reaction energy -21.1 ± 1.2 kcal/mol  (addition)

C1=CCC=C1.c1ccccc1
→ C1=C[C@@H]2[C@H](C=C1)[C@H]1C=C[C@@H]2C1: barrier 33.5 ± 0.5 kcal/mol   reaction energy 5.8 ± 0.5 kcal/mol  ([4+2] cycloaddition)
→ C1=C[C@@H]2[C@H](C=C1)[C@@H]1C=C[C@H]2C1: barrier 35.6 ± 0.6 kcal/mol   reaction energy 6.3 ± 0.5 kcal/mol  ([4+2] cycloaddition)
→ C1=CC(c2ccccc2)CC1: barrier 47.9 ± 0.6 kcal/mol   reaction energy -20.7 ± 0.5 kcal/mol  (addition)